[R]C1CN1 with nitrone: computed barriers for 7 substituents R (electronic energies, gas phase; relative to separate molecules; closed-shell steps only; lowest routes found; ±3 kJ/mol)

R = methylthio: C=[N+](C)[O-].CSC1CN1 → CSC1CON(C)CN1

barrier, reaction energy (kJ/mol)
- trifluoromethoxy  191  -182
- amino  210  -169
- trifluoromethyl  214  -166
- cyclopropyl  218  -167
- acetamido  221  -175
- methylthio  222  -165
- 2-hydroxyethyl  235  -162